Computed reactions and their energies (gas phase, no zero-point energy; relative to the pair in contact; products in contact; ±0.02 eV)

reaction, reaction energy (eV)
CC(=O)CC1CS1.[Cl-]>>CC(=O)CC([S-])CCl,0.23
CC(=O)CC1CS1.[Cl-]>>C=CCC(C)=O.[S-]Cl,0.96
CC(=O)CC1CS1.[Cl-]>>C=CC[S-].CC(=O)Cl,1.28
CC(=O)CC1CS1.[Cl-]>>C=C(S)CC(C)=O.[Cl-],-0.26
CC#CC1CS1.[Cl-]>>CC(Cl)=C=CC[S-],0.39
C[Si](C)(C)C1CS1.[Cl-]>>C[Si](C)(C)C([S-])CCl,0.42
C[Si](C)(C)C1CS1.[Cl-]>>C=C([S-])[Si](C)(C)C.Cl,0.61
C=C(C)C1CS1.[Cl-]>>C/C(=C/C[S-])CCl,0.58
C#CC1CS1.[Cl-]>>C#CC([S-])CCl,0.24
C#CC1CS1.[Cl-]>>[S-]CC=C=CCl,0.50
[C-]#N.c1cc(C2CS2)ccn1>>N#CCC([S-])c1ccncc1,-1.17
[C-]#N.c1cc(C2CS2)ccn1>>N#CC(C[S-])c1ccncc1,-0.96
[C-]#N.c1cc(C2CS2)ccn1>>N#CC1(C2CS2)C=C[N-]C=C1,0.65